Loss of ammonia: 12 computed examples (gas phase, electronic energies; products apart; closed-shell steps only; ±0.03 eV)

(barrier, reaction energy; eV)
- NC/C=C(\N)CF → C=CC(=N)CF.N: 1.62, 0.58
- CC/N=C(C)\C=C(\N)O → CC/N=C(/C)C=C=O.N: 1.67, 0.57
- CCC(=O)[C@@H](C)[C@](C)(N)O → CCC(=O)C(C)C(C)=O.N: 1.73, 0.33
- N[C@@H](O)S[C@@]1(O)C[C@]1(N)S → N.N[C@]1(S)C[C@]1(O)SC=O: 1.75, 0.17
- C[C@@H](C#N)[C@@H](N)O → CC(C#N)C=O.N: 1.79, 0.61
- C=C=CC(=C)C(N)(N)O → C=C=CC(=C)C(N)=O.N: 1.81, -0.23
- C=N[C@@](C)(N)[C@@H](N)NC → C=NC(C)(N)/C=N/C.N: 2.44, 0.40
- NCCC(O)SCS → C=CC(O)SCS.N: 2.94, 0.80
- C/C=C1/[C@H](N)CC[C@@H]1F → C/C=C1/C=CCC1F.N: 3.22, 0.49
- CC=C=C=NOC(C)(C)N → C=C(C)ON=C=C=CC.N: 3.28, 1.00
- C=CCOCC(C)(C)N → C=CCOC=C(C)C.N: 3.35, 0.65
- NC/C=C(\N)CF → C=C/C(N)=C\F.N: 3.35, 0.77